Isomers, calculated energies in kJ/mol (electronic energies, gas phase; best shapes found; ±3 kJ/mol)

| isomer | energy |
|---|---|
| [O-]CCC(Cl)C(F)(F)F | 0 |
| OCC[C-](Cl)C(F)(F)F | 8 |
| O[CH-]CC(Cl)C(F)(F)F | 154 |

---

| isomer | energy |
|---|---|
| CC/C=C(/CC)C([SiH3])CBr | 0 |
| CC/C(=C\CBr)C([SiH3])CC | 0 |
| CCC[C@@]1(CC)[SiH2][C@H]1CBr | 43 |

---

| isomer | energy |
|---|---|
| O=C=NC(Cl)NC[SiH3] | 0 |
| O=CN1[SiH2]CN1CCl | 47 |
| O=C=NN(C[SiH3])CCl | 116 |

---

| isomer | energy |
|---|---|
| CC(N)([O-])COC(F)(F)F | 0 |
| CC(N)(O)[CH-]OC(F)(F)F | 90 |
| [CH2-]C(N)(O)COC(F)(F)F | 115 |

---

| isomer | energy |
|---|---|
| C=CCC(Cl)CC[O-] | 0 |
| [CH2-]/C=C\C(Cl)CCO | 15 |
| C=CC[C-](Cl)CCO | 64 |

---

| isomer | energy |
|---|---|
| C[C@H]1OC[C@H]2CCCOP21 | 0 |
| COP1[C@H]2C[C@H](C)[C@@H]1CO2 | 53 |
| C=C[C@@H]1CO[C@H](C)P1OC | 85 |
| C=CC(CO)P(C=C)OC | 136 |

---

| isomer | energy |
|---|---|
| CCC(=O)C(C)=N | 0 |
| C/C=C(/O)C(C)=N | 36 |
| CC1(N)CCC1=O | 39 |
| CC1=C(O)CCN1 | 39 |
| CC(=N)C1(O)CC1 | 79 |

---

| isomer | energy |
|---|---|
| Cc1c(C#CCF)n[nH]c1Br | 0 |
| CC1C(Br)=NN=C1C#CCF | 89 |
| CC1(Br)C=NN=C1C#CCF | 97 |
| CC1=C(C#CCF)N=NC1Br | 105 |
| C[C@@H]1C(=C=C=CF)N=N[C@H]1Br | 157 |

---

| isomer | energy |
|---|---|
| C[C@@H](N)[C@@](C)(Cl)C#N | 0 |
| CC(=C=NCl)C(C)N | 201 |
| CC1=C(NCl)NC1C | 227 |

---

| isomer | energy |
|---|---|
| C[C@@]1(Br)COC(=O)C(=S)[C@@H]1Cl | 0 |
| C[C@@H]1COC(=O)C(=S)[C@]1(Cl)Br | 16 |
| C=C(C)C(Cl)(Br)C(=S)C(=O)O | 49 |
| C[C@@H]1CO[C@@]2(SC2=O)[C@]1(Cl)Br | 70 |
| C[C@H](C=O)[C@@](Cl)(Br)C(S)=C=O | 76 |
| C=CCOC(=O)/C(S)=C(\Cl)Br | 85 |
| C[C@H](C=O)[C@@](Cl)(Br)C(=S)C=O | 104 |